Isomers, calculated energies in kcal/mol (gas phase, electronic energies; best shapes found)

CC(C)C(C)(F)OC=O < CC(F)C(C)(C)OC=O < CC1(C)OCOC1(C)F < C=C(C)C(C)(F)OCO < C=C(F)C(C)(C)OCO
0, 3 ± 1, 8 ± 1, 23 ± 1, 30 ± 1

C=C(O)C#CC(C)(F)P < CC(O)=C=C1PC1(C)F < C=C1O/C1=C/C(C)(F)P
0, 3 ± 1, 16 ± 1

COB(Cl)[C@H]1C[C@H]1C < COBC(Cl)=C(C)C < CC/C=C(/Cl)BOC < C=C(C)C(Cl)BOC < C/C=C\C(Cl)BOC < COB[C@]1(Cl)C[C@H]1C < COB=C(Cl)C(C)C
0, 26 ± 1, 30 ± 1, 32 ± 1, 33 ± 1, 36 ± 1, 56 ± 1

CC1=C(F)C(C(=O)O)CC1 < C=CC(C)/C(F)=C\C(=O)O < CC1=CCC(O)(O)C=C1F < C=C/C(C)=C(/F)C=C(O)O < C[C@]12C[C@H]1C(O)(O)C=C2F
0, 17 ± 1, 18 ± 1, 31 ± 1, 33 ± 1

CC[C@H](C=O)[C@H](C)S < CCC(C=O)CCS < CC/C(=C\O)C(C)S
0, 1 ± 1, 6 ± 1

CC(C)[SiH2]C=C=O < CC1(C)O[C]C[SiH2]1 < C#COC(C)(C)[SiH3]
0, 52 ± 1, 57 ± 1

CN1CCNC1=O < CN1CCN=C1O < CNCCN=C=O < C/C=N\C(O)=N\C < C/N=C(\O)N1CC1 < [CH2-][N+]1=C(O)NCC1
0, 17 ± 1, 21 ± 1, 30 ± 1, 47 ± 1, 72 ± 1

C=NC1=C(C)CCCC1=O < C=NC1=C(O)CCCC1=C ≈ C=C1CCCC(=O)/C1=N\C < C=NC(=C=O)C(=C)CCC
0, 8 ± 1, 8 ± 1, 33 ± 1

[O-]C1=C(CBr)OB/C1=[NH+]/O < B/C(=N/O)C(=O)C(=O)CBr < B/C(=N/O)C1(O)O/C1=C/Br
0, 4 ± 2, 40 ± 2

C=C[C@H]1C[C@@H](O)[C@@H]1Cl < C[C@H]1O[C@@H]2C[C@H]1[C@H]2Cl < C=COC(C)/C=C/Cl < C[C@H]1[C@@H](Cl)[C]O[C@@H]1C
0, 2 ± 1, 6 ± 1, 26 ± 1